Lowest calculated barriers found (electronic energies, gas phase; products apart; closed-shell steps only; from a machine-learned potential)

From O=C1OCONC1F

| product | barrier (kcal/mol) | reaction energy (kcal/mol) | kind |
|---|---|---|---|
| C=O.N=CF.O=C=O | 54 ± 1 | -31 ± 1 |  |
| NC(F)C(=O)OC=O | 65 ± 2 | -43 ± 1 |  |
| O=CONC(F)C=O | 67 ± 1 | +5 ± 1 |  |
| O=C1OCOC1NF | 74 ± 1 | +10 ± 1 |  |
| C=O.N=C(F)C(=O)O | 77 ± 1 | -21 ± 1 | loss of formaldehyde |

---

From CC1(NS)NO1

| product | barrier (kcal/mol) | reaction energy (kcal/mol) | kind |
|---|---|---|---|
| C/C(N[S-])=[NH+]\O | 25 ± 1 | -9 ± 1 |  |
| C/C(=[NH+]\[S-])ON | 42 ± 1 | -3 ± 1 |  |
| C/C(NS)=[NH+]/[O-] | 44 ± 1 | -7 ± 1 | ring opening |
| C/C(=[NH+]\S)O[NH-] | 45 ± 1 | +28 ± 1 | ring opening |
| C/C(=N\S)ON | 47 ± 1 | -10 ± 1 |  |
| C/C(=N\O)NS | 54 ± 1 | -15 ± 1 |  |

---

From C=C=NCN1C(=O)C1S

| product | barrier (kcal/mol) | reaction energy (kcal/mol) | kind |
|---|---|---|---|
| C=C=NC/N=C(\O)C=S | 13 ± 1 | -23 ± 1 |  |
| C=C=NC/N=C(/O)C=S | 20 ± 1 | -17 ± 1 |  |
| C=C=NCNC(=O)C=S | 21 ± 1 | -34 ± 1 |  |
| C=NC(S)C(=O)CC#N | 26 ± 1 | -45 ± 1 |  |
| C=C=NC/N=C/S.[C-]#[O+] | 31 ± 1 | -19 ± 1 | retro-[2+1] cycloaddition |
| C=NC(=C)OC1=NC1S | 35 ± 1 | +6 ± 1 | [3,3] sigmatropic shift |

---

From CC(C)OC1CO1

| product | barrier (kcal/mol) | reaction energy (kcal/mol) | kind |
|---|---|---|---|
| CC(C)OCC=O | 51 ± 1 | -15 ± 1 |  |
| CC(=O)OC(C)C | 61 ± 2 | -46 ± 1 |  |